Computed reactions, easiest found (gas phase, electronic energies; reactants and products apart; closed-shell steps only)

**C=CN(C)C.O=C(F)CCCl**
* CC(O/C(F)=C/CCl)N(C)C, activation energy 169 ± 3 kJ/mol   ΔE 26 ± 3 kJ/mol
* CN(C)C(CCCl)CC(=O)F, activation energy 219 ± 3 kJ/mol   ΔE -83 ± 3 kJ/mol
* CN(C)[C@H]1C[C@](O)(F)C[C@@H]1Cl, activation energy 219 ± 3 kJ/mol   ΔE -78 ± 3 kJ/mol
* CN(C)CCO/C(F)=C\CCl, activation energy 238 ± 3 kJ/mol   ΔE 57 ± 3 kJ/mol
* C/N=C\CC(F)(CCCl)OC, activation energy 324 ± 3 kJ/mol   ΔE -1 ± 3 kJ/mol
* C=CN(C)CC(O)(F)CCCl, activation energy 349 ± 3 kJ/mol   ΔE -40 ± 3 kJ/mol
* CN(C)CCC(Cl)CC(=O)F, activation energy 376 ± 4 kJ/mol   ΔE -86 ± 3 kJ/mol
**N=C(N)[SiH2]CC(O)=S**
* [NH2+]=C1NC(O)([S-])C[SiH2]1, activation energy 91 ± 2 kJ/mol   ΔE 67 ± 2 kJ/mol
* NC(=[NH2+])[SiH2]/C=C(/O)[S-], activation energy 121 ± 2 kJ/mol   ΔE 37 ± 2 kJ/mol
* N=C(N)[SiH2]CC(=O)S, activation energy 141 ± 2 kJ/mol   ΔE -8 ± 2 kJ/mol
* C[SiH2]C(=N)N.O=C=S, activation energy 169 ± 2 kJ/mol   ΔE -23 ± 2 kJ/mol
* N=C1NC(O)(S)C[SiH2]1, activation energy 226 ± 2 kJ/mol   ΔE 27 ± 2 kJ/mol
* N=C(N)[SiH2]/C=C(/O)S, activation energy 226 ± 2 kJ/mol   ΔE 75 ± 2 kJ/mol
**O=C(O)CCC(=O)F.Oc1ccccc1**
* O=C(F)CCC(O)(O)C1C=CC=CC1=O, activation energy 144 ± 4 kJ/mol   ΔE 74 ± 4 kJ/mol
* O=C(F)CCC(=O)OC1(O)C=CC=CC1, activation energy 187 ± 4 kJ/mol   ΔE 68 ± 4 kJ/mol
* O=C(F)CCC(=O)OC1C=CC(O)=CC1, activation energy 228 ± 5 kJ/mol   ΔE 78 ± 4 kJ/mol
* O=C(O)C/C=C(\F)OC1C=C(O)C=CC1, activation energy 260 ± 5 kJ/mol   ΔE 176 ± 5 kJ/mol
**CC(=O)F.CN(C)C**
* CC(=O)CN(C)C.F, activation energy 276 ± 2 kJ/mol   ΔE 16 ± 2 kJ/mol
* CC(=O)N(C)C.CF, activation energy 298 ± 2 kJ/mol   ΔE -2 ± 2 kJ/mol
* CN(C)CC(C)(O)F, activation energy 307 ± 2 kJ/mol   ΔE -40 ± 2 kJ/mol
**COCC(=O)F.NO**
* COCC(=O)NO.F, activation energy 74 ± 2 kJ/mol   ΔE -42 ± 2 kJ/mol
* COCC(O)(F)NO, activation energy 121 ± 2 kJ/mol   ΔE -35 ± 2 kJ/mol
* CO/C=C(/O)F.NO, activation energy 257 ± 2 kJ/mol   ΔE 109 ± 2 kJ/mol
**COCCC(=O)F.O=[N+]([O-])O**
* COCCC(O)(F)O[N+](=O)[O-], activation energy 162 ± 3 kJ/mol   ΔE -10 ± 3 kJ/mol
* COCC(ON(O)O)C(=O)F, activation energy 256 ± 9 kJ/mol   ΔE 30 ± 3 kJ/mol
**C=C[C@H](O)[C@](C)(N)CC**
* C=C=CC(C)(N)CC.O, activation energy 347 ± 3 kJ/mol   ΔE 102 ± 3 kJ/mol
* C=C.CCC(C)(N)C=O, activation energy 371 ± 3 kJ/mol   ΔE 68 ± 3 kJ/mol
* C.C=CC(O)C(=N)CC, activation energy 420 ± 3 kJ/mol   ΔE 58 ± 3 kJ/mol
* C=CC(O)C(C)=N.CC, activation energy 424 ± 3 kJ/mol   ΔE 65 ± 3 kJ/mol
* CC[C@]1(N)CCC[C@@H]1O, activation energy 444 ± 3 kJ/mol   ΔE -59 ± 3 kJ/mol
**COc1ccc(CC(=O)F)cc1**
* COc1ccc(C=C=O)cc1.F, activation energy 253 ± 4 kJ/mol   ΔE 120 ± 4 kJ/mol
* COc1ccc(/C=C(/O)F)cc1, activation energy 315 ± 4 kJ/mol   ΔE 89 ± 4 kJ/mol
* O=C(F)C[C@@H]1C=C[C@]2(C=C1)CO2, activation energy 393 ± 4 kJ/mol   ΔE 146 ± 4 kJ/mol
* C=O.O=C(F)Cc1ccccc1, activation energy 453 ± 4 kJ/mol   ΔE 55 ± 4 kJ/mol